Lowest calculated barriers found (gas phase, electronic energies; products apart; closed-shell steps only)

Reactant: CC#CCC1(F)NCNN1C
Product: CC#CCC1=NCNN1C.F
Barrier: 111 ± 3 kJ/mol
Reaction energy: +37 ± 3 kJ/mol

Reactant: CC#CCC1(F)NCNN1C
Product: CC#C/C=C1\NCNN1C.F
Barrier: 115 ± 3 kJ/mol
Reaction energy: +53 ± 3 kJ/mol

Reactant: CC#CCC1(F)NCNN1C
Product: C=NN(C)C(N)(F)CC#CC
Barrier: 291 ± 3 kJ/mol
Reaction energy: +29 ± 3 kJ/mol

Reactant: CC#CCC1(F)NCNN1C
Product: C=NC(F)(CC#CC)N(C)N
Barrier: 291 ± 3 kJ/mol
Reaction energy: +64 ± 3 kJ/mol

* * *

Reactant: N=C=C1CCC1[SiH3]
Product: N[C][C@@]12CC[C@@H]1[SiH2]2
Barrier: 231 ± 2 kJ/mol
Reaction energy: +126 ± 2 kJ/mol

Reactant: N=C=C1CCC1[SiH3]
Product: [NH+]#C[C@@H]1CC[C@H]1[SiH2-]
Barrier: 239 ± 2 kJ/mol
Reaction energy: +197 ± 9 kJ/mol

Reactant: N=C=C1CCC1[SiH3]
Product: N=C=C1CCC[SiH2]1
Barrier: 322 ± 9 kJ/mol
Reaction energy: -145 ± 2 kJ/mol

* * *

Reactant: N/C=N\OC=O
Product: N=CNOC=O
Barrier: 195 ± 2 kJ/mol
Reaction energy: +52 ± 2 kJ/mol

Reactant: N/C=N\OC=O
Product: C=O.N=CN=O
Barrier: 376 ± 9 kJ/mol
Reaction energy: +262 ± 2 kJ/mol

* * *

Reactant: CCC1(C)CNBCO1
Product: CCC1(C)CNB(C)O1
Barrier: 278 ± 3 kJ/mol
Reaction energy: -194 ± 3 kJ/mol

Reactant: CCC1(C)CNBCO1
Product: C=C(CC)CNBCO
Barrier: 296 ± 3 kJ/mol
Reaction energy: +64 ± 3 kJ/mol

Reactant: CCC1(C)CNBCO1
Product: COC1(C)CCBNC1
Barrier: 308 ± 3 kJ/mol
Reaction energy: +2 ± 3 kJ/mol

Reactant: CCC1(C)CNBCO1
Product: C/C=C(/C)CNBCO
Barrier: 309 ± 3 kJ/mol
Reaction energy: +56 ± 3 kJ/mol

Reactant: CCC1(C)CNBCO1
Product: CC/C(C)=C\NBCO
Barrier: 320 ± 3 kJ/mol
Reaction energy: +34 ± 3 kJ/mol

Reactant: CCC1(C)CNBCO1
Product: C=NBCOC(C)CC
Barrier: 477 ± 3 kJ/mol
Reaction energy: +123 ± 3 kJ/mol

* * *

Reactant: NC(N)C(=O)OCO
Product: C=O.NC(N)C(=O)O
Barrier: 103 ± 2 kJ/mol
Reaction energy: +71 ± 2 kJ/mol

Reactant: NC(N)C(=O)OCO
Product: N.N=CC(=O)OCO
Barrier: 253 ± 2 kJ/mol
Reaction energy: +62 ± 2 kJ/mol

Reactant: NC(N)C(=O)OCO
Product: NC(N)C1(O)OCO1
Barrier: 284 ± 2 kJ/mol
Reaction energy: +94 ± 2 kJ/mol

Reactant: NC(N)C(=O)OCO
Product: NC(N)=C(O)OCO
Barrier: 333 ± 2 kJ/mol
Reaction energy: +109 ± 2 kJ/mol

* * *

Reactant: BO[C@@H]1C[C@@H](C)[C@](N)(F)O1
Product: BO[C@@H]1C[C@@H](C)C(=N)O1.F
Barrier: 148 ± 3 kJ/mol
Reaction energy: +58 ± 3 kJ/mol

Reactant: BO[C@@H]1C[C@@H](C)[C@](N)(F)O1
Product: BO[C@@H](O)C[C@@H](C)C(=N)F
Barrier: 217 ± 3 kJ/mol
Reaction energy: +30 ± 3 kJ/mol

Reactant: BO[C@@H]1C[C@@H](C)[C@](N)(F)O1
Product: BO[C@@H](F)C[C@@H](C)C(N)=O
Barrier: 285 ± 3 kJ/mol
Reaction energy: -32 ± 3 kJ/mol

Reactant: BO[C@@H]1C[C@@H](C)[C@](N)(F)O1
Product: BO/C=C/[C@@H](C)[C@@](N)(O)F
Barrier: 362 ± 3 kJ/mol
Reaction energy: +63 ± 3 kJ/mol

* * *

Reactant: O=NC1CN(C=S)C=N1
Product: O=NC1=N[C@@H]2[C@H](S)N2C1
Barrier: 268 ± 3 kJ/mol
Reaction energy: +122 ± 3 kJ/mol

Reactant: O=NC1CN(C=S)C=N1
Product: O/N=C1/CN(C=S)C=N1
Barrier: 272 ± 3 kJ/mol
Reaction energy: -84 ± 3 kJ/mol

Reactant: O=NC1CN(C=S)C=N1
Product: [O-]/N=C1/CN(C=S)C=[NH+]1
Barrier: 285 ± 3 kJ/mol
Reaction energy: +67 ± 3 kJ/mol

Reactant: O=NC1CN(C=S)C=N1
Product: O=NC1=[N+]=CN(C[S-])C1
Barrier: 300 ± 9 kJ/mol
Reaction energy: +152 ± 9 kJ/mol

Reactant: O=NC1CN(C=S)C=N1
Product: O=NC1CSC=NC=N1
Barrier: 311 ± 3 kJ/mol
Reaction energy: +51 ± 3 kJ/mol

Reactant: O=NC1CN(C=S)C=N1
Product: C/C(N=O)=N\C=N\C=S
Barrier: 367 ± 3 kJ/mol
Reaction energy: +86 ± 9 kJ/mol

* * *

Reactant: CNC(C)(CN)C(=O)S
Product: CNC(C)(CN)C(O)=S
Barrier: 154 ± 3 kJ/mol
Reaction energy: +17 ± 3 kJ/mol

Reactant: CNC(C)(CN)C(=O)S
Product: CNC1(C)CNC1=O.S
Barrier: 179 ± 3 kJ/mol
Reaction energy: +65 ± 3 kJ/mol

Reactant: CNC(C)(CN)C(=O)S
Product: C=N.CN/C(C)=C(/O)S
Barrier: 217 ± 3 kJ/mol
Reaction energy: +167 ± 3 kJ/mol

Reactant: CNC(C)(CN)C(=O)S
Product: C/C(CN)=C(\O)S.C=N
Barrier: 272 ± 3 kJ/mol
Reaction energy: +152 ± 3 kJ/mol

Reactant: CNC(C)(CN)C(=O)S
Product: CN1[C@@](O)(S)[C@]1(C)CN
Barrier: 282 ± 3 kJ/mol
Reaction energy: +119 ± 3 kJ/mol

Reactant: CNC(C)(CN)C(=O)S
Product: C=C(CN)C(=O)S.CN
Barrier: 300 ± 3 kJ/mol
Reaction energy: +92 ± 3 kJ/mol

* * *

Reactant: CSC1(C)CCCOC1
Product: CC1=COCCC1.CS
Barrier: 301 ± 3 kJ/mol
Reaction energy: +78 ± 3 kJ/mol

Reactant: CSC1(C)CCCOC1
Product: C=C1CCCOC1.CS
Barrier: 305 ± 3 kJ/mol
Reaction energy: +104 ± 3 kJ/mol

Reactant: CSC1(C)CCCOC1
Product: CC1=CCCOC1.CS
Barrier: 305 ± 3 kJ/mol
Reaction energy: +93 ± 3 kJ/mol

Reactant: CSC1(C)CCCOC1
Product: CCCC(C)(C=O)SC
Barrier: 378 ± 9 kJ/mol
Reaction energy: +4 ± 3 kJ/mol

Reactant: CSC1(C)CCCOC1
Product: CSC(C)(C)CCC=O
Barrier: 386 ± 9 kJ/mol
Reaction energy: +1 ± 3 kJ/mol

Reactant: CSC1(C)CCCOC1
Product: CC1(CO)CCCCS1
Barrier: 435 ± 9 kJ/mol
Reaction energy: -41 ± 3 kJ/mol

* * *

Reactant: CON1C[C@@](C)(Br)[C@@H]1Cl
Product: CO.C[C@@]1(Br)C=N[C@H]1Cl
Barrier: 265 ± 3 kJ/mol
Reaction energy: -50 ± 3 kJ/mol

Reactant: CON1C[C@@](C)(Br)[C@@H]1Cl
Product: Br.CON1CC(C)=C1Cl
Barrier: 275 ± 3 kJ/mol
Reaction energy: +107 ± 3 kJ/mol

Reactant: CON1C[C@@](C)(Br)[C@@H]1Cl
Product: Br.CON1C=C(C)C1Cl
Barrier: 278 ± 3 kJ/mol
Reaction energy: +105 ± 3 kJ/mol

* * *

Reactant: C=C(CF)OC=N
Product: C#N.CC(=O)CF
Barrier: 155 ± 2 kJ/mol
Reaction energy: -18 ± 2 kJ/mol

Reactant: C=C(CF)OC=N
Product: C#CCF.NC=O
Barrier: 214 ± 2 kJ/mol
Reaction energy: +73 ± 2 kJ/mol

Reactant: C=C(CF)OC=N
Product: C#N.C=C(O)CF
Barrier: 261 ± 2 kJ/mol
Reaction energy: +28 ± 2 kJ/mol

Reactant: C=C(CF)OC=N
Product: NC1C/C(=C/F)O1
Barrier: 275 ± 9 kJ/mol
Reaction energy: +32 ± 2 kJ/mol

* * *

Reactant: CSCC(C)/C(C)=C(/C)Cl
Product: C=C=C(C)C(C)CSC.Cl
Barrier: 271 ± 3 kJ/mol
Reaction energy: +132 ± 3 kJ/mol

Reactant: CSCC(C)/C(C)=C(/C)Cl
Product: C=C(C)/C(C)=C(/C)Cl.CS
Barrier: 313 ± 3 kJ/mol
Reaction energy: +93 ± 3 kJ/mol

Reactant: CSCC(C)/C(C)=C(/C)Cl
Product: CS[C@@H]1[C@@H](C)[C@@]1(C)[C@@H](C)Cl
Barrier: 315 ± 9 kJ/mol
Reaction energy: +20 ± 3 kJ/mol

Reactant: CSCC(C)/C(C)=C(/C)Cl
Product: C/C=C(\C)Cl.C=CC.C=S
Barrier: 391 ± 3 kJ/mol
Reaction energy: +215 ± 3 kJ/mol